Calculated reactions (electronic energies, gas phase; reactants and products apart; from a machine-learned potential)

OC[C:1]1=[CH:2]C1.[C]1CCC([NH2:3])=[N:4]1>>OC[C:1]1([N:4]2[C]CCC2=[NH:3])C[CH2:2]1
broken N3-H5; formed C1-N4, C2-H5
energy change -68 ± 1 kcal/mol; barrier 5 ± 1 kcal/mol

* * *

CN=[C:1]1[CH2:2][CH2:3]1>>C[N+]#[C-:1].[CH2:2]=[CH2:3]
broken C1-C2, C1-C3
energy change 4 ± 1 kcal/mol; barrier 39 ± 1 kcal/mol

C[N:1]=C1[CH2:2][CH2:3]1>>C[N:1]1C(=[CH2:3])[CH2:2]1
broken C2-C3; formed N1-C2
energy change 6 ± 1 kcal/mol; barrier 46 ± 2 kcal/mol

N(=C1[CH2:2][CH2:3]1)[CH3:1]>>N(C(=[CH2:2])[CH3:3])=[CH2:1]
broken C1-H4, C2-C3; formed C3-H4
energy change -20 ± 1 kcal/mol; barrier 54 ± 2 kcal/mol

C1C(=N[CH3:1])[CH2:2]1>>C1C(N=[CH2:1])=[CH:2]1.[H:3][H:4]
broken C1-H3, C2-H4; formed H3-H4
energy change 50 ± 1 kcal/mol; barrier 81 ± 1 kcal/mol

C[N:1]=C1C[CH2:2]1>>C[NH:1]C1=[CH:2]C1
broken C2-H3; formed N1-H3
energy change 15 ± 1 kcal/mol; barrier 93 ± 1 kcal/mol

C1(=[N:2][CH3:1])[CH2:3][CH2:4]1>>C1([CH2:4][CH3:1])=[N:2][CH2:3]1
broken C1-N2, C3-C4; formed C1-C4, N2-C3
energy change -6 ± 1 kcal/mol; barrier 95 ± 2 kcal/mol

* * *

NC[CH:3]([CH2:2]C=[CH2:1])[OH:4]>>C([CH3:1])=[CH2:2].NC[CH:3]=[O:4]
broken C2-C3, O4-H5; formed C1-H5
energy change 16 ± 1 kcal/mol; barrier 45 ± 1 kcal/mol

OC(C[CH:2]=[CH2:1])C[NH2:3]>>O[C@@H]1C[C@H:2]([CH3:1])[NH:3]C1
broken N3-H4; formed C1-H4, C2-N3
energy change -11 ± 1 kcal/mol; barrier 59 ± 1 kcal/mol

NCC(C[CH:2]=[CH2:1])[OH:3]>>NCC1C[CH2:2][CH2:1][O:3]1
broken O3-H4; formed C1-O3, C2-H4
energy change -7 ± 1 kcal/mol; barrier 77 ± 1 kcal/mol

C=CC[CH:1]([OH:2])[CH2:3]N>>C=CC[CH:1]=[O:2].N[CH3:3]
broken C1-C3, O2-H4; formed C3-H4
energy change 19 ± 1 kcal/mol; barrier 94 ± 1 kcal/mol